Loss of acetaldehyde: 10 computed examples (gas phase, no zero-point energy; products apart; closed-shell steps only; machine-learned potential)

(barrier, reaction energy; kcal/mol)
- C/N=C(/OCC(N)=O)C(C)O → C/N=C/OCC(N)=O.CC=O: 93.9 ± 0.8, 12.8 ± 0.8
- C=COC(C=C)c1ccc(N)cc1 → C=C=Cc1ccc(N)cc1.CC=O: 51.5 ± 0.9, 13.8 ± 0.9
- CC(=O)N(N)P(C)O → CC=O.CP(O)N=N: 109.1 ± 2.1, 43.1 ± 0.6
- CC[C@H](C)[C@@H](C)O[C@@H](C)O → CC=O.CC[C@H](C)[C@@H](C)O: 44.8 ± 0.4, 13.9 ± 0.4
- CC(=O)CCON → C=CON.CC=O: 75.2 ± 0.5, 27.6 ± 0.5
- C[C@H](O)[C@]1(S)C=CCC1 → CC=O.SC1=CCCC1: 52.1 ± 0.6, 14.9 ± 0.6
- CC(O)C#COCN → C#COCN.CC=O: 76.3 ± 0.6, 14.7 ± 0.6
- CC(=O)/C(O)=C/C(C)O → C=C(O)C(C)=O.CC=O: 86.7 ± 0.4, 15.5 ± 0.4
- C=C(CN)[C@H](CP)[C@H](C)O → C=C(CN)CCP.CC=O: 90.7 ± 0.7, 13.8 ± 0.7
- CC/N=C(\Br)NOCC → CC=O.CCNC(=N)Br: 37.4 ± 0.6, -32.7 ± 0.6